Lowest calculated barriers found (gas phase, electronic energies; reactants and products apart; machine-learned potential)

**C=CP[BH2-][N+]1=C(C(C)C)SO1**
  C=CP[N+]1=C(C(C)C)SO[BH2-]1   Ea = 20.8 ± 2.2 kcal/mol, reaction energy -80.9 ± 0.8 kcal/mol
  C=CPBNC(=S=O)C(C)C   Ea = 21.9 ± 0.8 kcal/mol, reaction energy -66.4 ± 0.8 kcal/mol


**CCC/C=C(/C=S)N=O**
  CC/C=C/C(C=S)=N\O   Ea = 25.2 ± 0.6 kcal/mol, reaction energy -16.3 ± 0.6 kcal/mol  ([1,5] hydrogen shift)


**O/C(F)=C\CN(O)S**
  C=CC(=O)F.ONS   Ea = 21.8 ± 0.6 kcal/mol, reaction energy 0.9 ± 0.6 kcal/mol
  O.O/C(F)=C\CN=S   Ea = 36.8 ± 0.6 kcal/mol, reaction energy -9.1 ± 2.1 kcal/mol  (loss of water)
  O=C(F)CCN(O)S   Ea = 45.7 ± 0.6 kcal/mol, reaction energy -20.6 ± 0.6 kcal/mol
  C=CC(O)F.ON=S   Ea = 46.4 ± 0.7 kcal/mol, reaction energy 17.2 ± 0.6 kcal/mol
  F.O=C=CCN(O)S   Ea = 52.3 ± 0.6 kcal/mol, reaction energy 11.8 ± 0.6 kcal/mol  (loss of hydrogen fluoride)


**F[C@@H](Cl)[C@H]1CO1.OCOC(O)Cl**
  O=COCO.OC[C@@H](Cl)[C@@H](F)Cl   Ea = 28.8 ± 0.8 kcal/mol, reaction energy -32.2 ± 0.8 kcal/mol